Lowest calculated barriers found (electronic energies, gas phase; products apart; closed-shell steps only; from a machine-learned potential)

reaction, barrier, reaction energy (kJ/mol)
FC(F)C[OH+][B-](F)(F)F >> F.FB(F)OCC(F)F  121 ± 3  56 ± 3
FC(F)C[OH+][B-](F)(F)F >> FCC(F)F.OB(F)F  281 ± 3  99 ± 3
FC(F)C[OH+][B-](F)(F)F >> CC(O)(F)F.FB(F)F  317 ± 3  -36 ± 3
FC(F)C[OH+][B-](F)(F)F >> F.FB(F)F.O/C=C\F  318 ± 3  122 ± 3
FC(F)C[OH+][B-](F)(F)F >> C=C(F)F.[OH2+][B-](F)(F)F  321 ± 3  74 ± 3
CC(N)C1=C(Br)C(=S)CCC1 >> CC(N)C1=C(Br)C(S)=CCC1  259 ± 3  22 ± 3
CC(N)C1=C(Br)C(=S)CCC1 >> C[C@H]1N[C@]12CCCC(=S)[C@@H]2Br  284 ± 3  44 ± 3
CC(N)C1=C(Br)C(=S)CCC1 >> C[C@H](N)[C@H]1CC[C@H]2SC2=C1Br  328 ± 9  109 ± 3
CC(N)C1=C(Br)C(=S)CCC1 >> CC=N.S=C1CCCC=C1Br  331 ± 3  87 ± 3
CC(N)C1=C(Br)C(=S)CCC1 >> C[C@H]1N[C@]12CCCC(S)=C2Br  356 ± 3  60 ± 3
CSC(C)/C=C\Cl >> C/C=C/CCl.C=S  188 ± 2  114 ± 2
CSC(C)/C=C\Cl >> C/C=C\C(Cl)SC  238 ± 2  8 ± 2
CSC(C)/C=C\Cl >> CC=C=CCl.CS  340 ± 2  158 ± 2
CSC(C)/C=C\Cl >> C[C@H]1C[C@H](Cl)CS1  386 ± 2  -83 ± 2